Loss of ethylene, calculated (gas phase, electronic energies; products apart, ions in contact; closed-shell steps only)

reaction energy in kJ/mol
CC/C=[O+]\CC1CCC1 → C=C.C=[O+]CC1CCC1: +137 ± 2
CCCCC(C)(C=O)CC → C=C.CCCC/C(C)=C/O: +143 ± 2
CCOC1=CC1C → C=C.CC1C=C1O: +82 ± 1
C/C=C(\[SiH3])OCC → C=C.CCC(=O)[SiH3]: +53 ± 2
C=C[Si](F)(CCC)NC → C=C.CCC/[Si](F)=N/C: +231 ± 3
C=CC1C=CCOC1=O → C=C.O=c1cccco1: +42 ± 2